Easiest reactions found, calculated (gas phase, no zero-point energy; products apart; ±0.6 kcal/mol)

**C=CC(=S)OCOC**

| product | reaction energy (kcal/mol) | barrier (kcal/mol) | kind |
|---|---|---|---|
| COCOC1=CCS1 | 15 | 39 | ring closure (ring of 4) |
| CC=C=S.COC=O | 5 | 61 |  |
| C=C=C(S)OCOC | 35 | 73 | [1,3] hydrogen shift |
| C=CC1(S)COCO1 | -2 | 76 |  |
| CO[C@H]1OC(=S)[C@H]1C | -6 | 97 |  |